Computed activation energies (electronic energies, gas phase; closed-shell steps only)

{"reactant": "CO[C@@H]1OC[C@@H](F)S1", "reactions_kcal_mol": [{"product": "COC(F)OCC=S", "barrier": 57.4, "error": 0.6}, {"product": "COC1OC=CS1.F", "barrier": 61.0, "error": 0.6, "type": "loss of hydrogen fluoride"}, {"product": "COC(S)O/C=C/F", "barrier": 80.0, "error": 2.1}, {"product": "COC=S.FC1CO1", "barrier": 85.1, "error": 0.6}]}